Lowest calculated barriers found (electronic energies, gas phase; products apart; ±3 kJ/mol)

From CN=C=C=C=C(C)OC

| product | barrier (kJ/mol) | reaction energy (kJ/mol) | kind |
|---|---|---|---|
| C=O.CC#CC=C=NC | 211 | 19 | loss of formaldehyde |
| C=C(C#C/C=N\C)OC | 229 | -50 | [1,5] hydrogen shift |
| C=NC#C/C=C(/C)OC | 276 | -52 | [1,5] hydrogen shift |
| C=C=C=C=C=NC.CO | 338 | 121 | loss of methanol |